Computed reactions, easiest found (gas phase, electronic energies; ±0.7 kcal/mol)

Start: C[C@@H]1CO[C@@H](F)C(=O)O1
* C=CCOC(F)C(=O)O, ΔE 11 kcal/mol   activation energy 54 kcal/mol
* C/C=C/OC(F)C(=O)O, ΔE 9 kcal/mol   activation energy 67 kcal/mol